Calculated barriers (gas phase, electronic energies; relative to separate molecules; ±0.8 kcal/mol)

Start: S=C=NCC1CO1.c1c[nH]cn1
- S=C(NC[C@@H]1CO1)[C@@H]1C=NC=N1: barrier 44.0 kcal/mol  (addition)
- S=C(/N=C/[C@@H]1CO1)[C@H]1CN=CN1: barrier 45.6 kcal/mol  (addition)
- S/C(=N/CC1CO1)n1ccnc1: barrier 49.6 kcal/mol  (addition)


Start: C=CC(=C)C.NC(=O)CN=C=S
- C=CC(C)(C)O/C(N)=C/N=C=S: barrier 37.6 kcal/mol  (addition)
- CC1=CCC(N)(CN=C=S)OC1: barrier 40.5 kcal/mol  ([4+2] cycloaddition)
- C=CC(C)CNC(=O)CN=C=S: barrier 71.3 kcal/mol  (addition)